Calculated barriers (gas phase, electronic energies; machine-learned potential, ±2 kJ/mol)

C1=C[CH2:2][O:1]C2=C1CN2 → C(/C=C1/CNC1=[O:1])=[CH2:2] (ring opening): broken O1-C2; Ea = 38 kJ/mol

C1=CC2=C(OC1)[NH:1][CH2:2]2 → C1=CC(=[CH2:2])C(=[NH:1])OC1 (ring opening): broken N1-C2; Ea = 103 kJ/mol

C1=C[C:1]2=[C:2](OC1)[NH:3]C2 → C1=C[C@:1]23C[N:3]2[C@@H:2]3OC1 (rearrangement): broken N3-H4; formed C1-N3, C2-H4; Ea = 288 kJ/mol

C1=[CH:1]COC2=C1C[NH:2]2 → C1=C2C[N:2]=C2OC[CH2:1]1 ([1,5] hydrogen shift): broken N2-H3; formed C1-H3; Ea = 329 kJ/mol